Computed reactions and barriers (electronic energies, gas phase; products apart; ±2 kJ/mol)

reactant: CC(=O)[S:4][CH2:3][S:2][S:1]C
product: CC(=O)[S:4][S:2][CH2:3][S:1]C
bonds: broken S1-S2, C3-S4; formed S1-C3, S2-S4
barrier: 227 kJ/mol
reaction energy: 6 kJ/mol

reactant: CC(=O)S[CH2:3][S:2][S:1]C
product: CC(=O)S[CH:3]=[S:2].C[SH:1]
bonds: broken S1-S2, C3-H4; formed S1-H4
barrier: 268 kJ/mol
reaction energy: 108 kJ/mol

reactant: CSSCSC([CH3:1])=[O:2]
product: CSSCSC(=[CH2:1])[OH:2]
bonds: broken C1-H3; formed O2-H3
barrier: 305 kJ/mol
reaction energy: 79 kJ/mol

reactant: CC(=O)SC[S:3][S:2][CH3:1]
product: CC(=O)SC[SH:3].[CH2:1]=[S:2]
bonds: broken C1-H4, S2-S3; formed S3-H4
barrier: 311 kJ/mol
reaction energy: 136 kJ/mol

reactant: C[C:3](=O)[S:2]CSS[CH3:1]
product: C[C:3](=O)[CH2:1]SSC[SH:2]
bonds: broken C1-H4, S2-C3; formed C1-C3, S2-H4
barrier: 316 kJ/mol
reaction energy: 33 kJ/mol